Calculated relative energies of isomers, kcal/mol (electronic energies, gas phase; best shapes found; machine-learned potential, ±0.6 kcal/mol)

| isomer | energy |
|---|---|
| CC1C=NP(C)CC1 | 0.0 |
| CC/C(C)=C\N=P\C | 20.3 |
| CC/C(C)=C\N=P/C | 20.3 |
| C=CC(C)C/N=P/C | 28.8 |
| C=PCCC(C)C=N | 31.7 |

---

| isomer | energy |
|---|---|
| CC1=C[C@@H](N)O[C@]1(C)N | 0.0 |
| C/C(=C/C=N)C(C)(N)O | 9.5 |
| CC1=CCNOC1(C)N | 34.6 |
| C/C=C/CNOC(C)=N | 44.7 |
| CC1=CC[NH+]([O-])C1(C)N | 48.0 |
| CC(=N)/C(C)=C\CNO | 48.0 |
| C=C(N)/C(C)=C\CNO | 51.3 |
| C[C@@]12CCNO[C@]1(C)N2 | 52.6 |

---

| isomer | energy |
|---|---|
| C=C(C#CC#N)C(C)O | 0.0 |
| C=COC(C)=C=CC#N | 9.7 |
| C[C@@H]1O[C@]1(C)C#CC#N | 9.9 |
| CC1=C=C(C#N)OC1C | 28.3 |
| C[C@@H]1O[C@@]12CC2=C=C=N | 62.4 |

---

| isomer | energy |
|---|---|
| CC1=NCNO1 | 0.0 |
| CC(=O)N1CN1 | 3.5 |
| C=C1NCNO1 | 16.4 |
| CC1=[NH+]C[N-]O1 | 40.0 |

---

| isomer | energy |
|---|---|
| CCC1=NNPC1 | 0.0 |
| C/C=C1/CPNN1 | 13.6 |
| CCC1=CP[NH2+][N-]1 | 34.4 |
| C=C(CC)[N-][NH+]=P | 37.6 |

---

| isomer | energy |
|---|---|
| C/C(O)=C/C(=O)Cl | 0.0 |
| CC(=O)/C=C(\O)Cl | 7.8 |
| CC(O)=C=C(O)Cl | 46.4 |